Easiest reactions found, calculated (gas phase, no zero-point energy; products apart; closed-shell steps only; ±0.6 kcal/mol)

product, barrier, reaction energy (kcal/mol)

Reactions of CC1CC=CC(F)=N1
C=C/C=C(F)\N=C\C	45.4	20.4
CC1=NC(F)=CCC1	46.7	2.1
C=C/C=C(F)\N=C/C	49.7	24.9
CC1C=CC=C(F)N1	51.1	7.2
CC1C=C(F)N=CC1	67.2	7.0
CC1=N[C@]2(F)C[C@@H]2C1	73.8	14.3

Reactions of C=NP1CNCC1NC=O
C/N=P/CNC/C=N/C=O	52.9	30.6
C=[N+]=[PH]1CNCC1/N=C\[O-]	63.6	41.6
C=NP1C=CNC1.NC=O	89.6	14.2
O=CNC1CN2CNP1C2	101.3	-13.7

Reactions of C=C1NC(=N)CB(ON)O1
CC(=N)OB(CC#N)ON	59.5	-3.9
CC1=NC(=N)CB(ON)O1	62.2	-7.3
C=C(N)OB(CC#N)ON	73.1	6.3
[CH-]=C1[NH2+]C(=N)CB(ON)O1	89.2	81.5

Reactions of C[Si@]1(O)NCC[C@H]1O
C.O=[Si]1NCCC1O	63.0	35.8
C[Si]1(O)C=CCN1.O	67.4	5.1
C[Si@]1(O)[NH2+]C[CH-][C@H]1O	75.5	60.2
C.OC1CCN=[Si]1O	90.0	62.5
CCN[Si](C)(O)C=O	90.2	9.9
C/[Si](O)=N/CCCO	94.0	39.0
C=N[Si@](C)(O)[C@@H](C)O	109.2	17.8